Lowest calculated barriers found (gas phase, no zero-point energy; reactants and products apart; closed-shell steps only; from a machine-learned potential)

CN[C@@]1(OCN)[C@H]2C[C@]21C
  C/N=C(\OCN)[C@H]1C[C@@H]1C   reaction energy -1.16 ± 0.03 eV; Ea = 1.69 ± 0.03 eV

C/N=C(\C)[C@@](C)(S)[C@@H](C)O
  C/[NH+]=C(\C)[C@@](C)([S-])[C@@H](C)O   reaction energy 0.25 ± 0.03 eV; Ea = 0.55 ± 0.03 eV
  C=C(/C(C)=N/C)C(C)O.S   reaction energy 0.82 ± 0.03 eV; Ea = 2.57 ± 0.03 eV
  C=CC(C)(S)/C(C)=N/C.O   reaction energy 0.74 ± 0.03 eV; Ea = 3.17 ± 0.03 eV
  C.C/N=C(\C)C(C)(S)C=O   reaction energy 0.52 ± 0.03 eV; Ea = 3.87 ± 0.03 eV

OC1C=NCN=C1
  C#N.C=N/C=C/O   reaction energy 1.01 ± 0.02 eV; Ea = 2.14 ± 0.02 eV
  O.c1cncnc1   reaction energy -0.93 ± 0.02 eV; Ea = 2.28 ± 0.02 eV
  O[C@@H]1[C@H]2N=CN[C@@H]12   reaction energy 0.34 ± 0.02 eV; Ea = 2.72 ± 0.02 eV
  OC1=CN2CN2C1   reaction energy 1.72 ± 0.02 eV; Ea = 2.73 ± 0.02 eV
  C1=NCN[C@@H]2O[C@H]12   reaction energy 0.62 ± 0.02 eV; Ea = 3.15 ± 0.02 eV
  [C-]#[N+]C/N=C\C=O.[H][H]   reaction energy 2.38 ± 0.02 eV; Ea = 3.73 ± 0.02 eV

C=CC(S)NC.NC(=S)C(=O)O
  CN[C@@H](S)[C@H](C)SC(=N)C(=O)O   reaction energy -0.63 ± 0.04 eV; Ea = 1.25 ± 0.04 eV
  CNC(S)CCOC(=O)C(N)=S   reaction energy -0.86 ± 0.04 eV; Ea = 1.48 ± 0.04 eV
  C=CC(NC)SSC(N)=C(O)O   reaction energy 0.09 ± 0.04 eV; Ea = 1.53 ± 0.04 eV
  CN/C(S)=C/CC(O)(O)C(N)=S   reaction energy -0.73 ± 0.04 eV; Ea = 1.62 ± 0.04 eV
  C=CC(NC)SC(=O)C(N)=S.O   reaction energy -0.17 ± 0.04 eV; Ea = 1.95 ± 0.04 eV

C=C=C(PC)N(C)N
  CC#CPC.CN=N   reaction energy 0.35 ± 0.02 eV; Ea = 2.05 ± 0.03 eV
  C=NN.CC#CPC   reaction energy 0.26 ± 0.02 eV; Ea = 2.17 ± 0.03 eV
  C=C=C(N=C)PC.N   reaction energy -0.35 ± 0.02 eV; Ea = 2.55 ± 0.09 eV

O=C=C1SC[SiH2]CC1Cl
  Cl.O=C=C1C=C[SiH2]CS1   reaction energy 0.61 ± 0.03 eV; Ea = 1.82 ± 0.03 eV
  C=[SiH]CC(Cl)C(=S)C=O   reaction energy 1.68 ± 0.03 eV; Ea = 2.82 ± 0.03 eV
  O=C1S[C@@]12C[SiH2]C[C@H]2Cl   reaction energy -0.11 ± 0.03 eV; Ea = 2.99 ± 0.03 eV
  OC#CSC[SiH2]/C=C/Cl   reaction energy 2.14 ± 0.03 eV; Ea = 3.63 ± 0.03 eV

C=C(N)C1NS1.FC1(CS)CO1
  C[C@@](N)(SC[C@@]1(F)CO1)[C@@H]1NS1   reaction energy -0.73 ± 0.04 eV; Ea = 1.70 ± 0.04 eV
  N[C@@H](CSC[C@]1(F)CO1)[C@H]1NS1   reaction energy -0.69 ± 0.04 eV; Ea = 2.68 ± 0.04 eV

COC#C/C(C#N)=C(\C)Cl
  C=C=C(C#N)C#COC.Cl   reaction energy 1.54 ± 0.03 eV; Ea = 3.57 ± 0.03 eV

COCNOC(=C=O)C=O
  COCNOC1=COC1=O   reaction energy 0.53 ± 0.03 eV; Ea = 0.73 ± 0.03 eV
  C=N.COC(=O)C(=O)C=O   reaction energy -1.91 ± 0.03 eV; Ea = 1.26 ± 0.09 eV
  COC=N.O=CC(=O)C=O   reaction energy -1.60 ± 0.03 eV; Ea = 1.29 ± 0.03 eV

C[C@H]1C(=O)[C@@](C)(N)C1=O
  CC1=C([O-])C(C)C(=O)[NH2+]1   reaction energy 0.68 ± 0.03 eV; Ea = 1.41 ± 0.03 eV
  C[C@@H]1C(=O)[C@]2(C)N[C@]12O   reaction energy 0.77 ± 0.03 eV; Ea = 2.66 ± 0.03 eV
  CC(=[NH2+])C(=O)/C(C)=C/[O-]   reaction energy 0.57 ± 0.03 eV; Ea = 2.78 ± 0.03 eV
  CC(=[NH2+])/C([O-])=C(/C)C=O   reaction energy 0.41 ± 0.03 eV; Ea = 2.78 ± 0.03 eV
  CC1=C(O)C(C)(N)C1=O   reaction energy 0.01 ± 0.03 eV; Ea = 3.11 ± 0.03 eV

CCCC[C@@H]1C[C@@H]1/C=C/P
  CCC/C=C\C/C=C\CP   reaction energy -0.18 ± 0.03 eV; Ea = 1.66 ± 0.03 eV
  CCCC[C@@H]1C[C@@H]1[C@H]1CP1   reaction energy -0.09 ± 0.03 eV; Ea = 2.27 ± 0.09 eV
  CCCC[C@@H]1C[C@@H]1CC=P   reaction energy 0.07 ± 0.03 eV; Ea = 2.92 ± 0.03 eV
  C=C(/C=C/P)CCCCC   reaction energy -0.38 ± 0.03 eV; Ea = 3.24 ± 0.09 eV
  CCC/C=C/C(C)/C=C/P   reaction energy -0.25 ± 0.03 eV; Ea = 3.48 ± 0.03 eV

CCN(N)C1(O)C=CCC1
  CCNN.O=C1C=CCC1   reaction energy 0.33 ± 0.03 eV; Ea = 1.86 ± 0.03 eV
  CCN(N)[C@@]12CCC[C@@H]1O2   reaction energy 0.41 ± 0.03 eV; Ea = 3.27 ± 0.03 eV